Computed activation energies (gas phase, no zero-point energy; relative to separate molecules; machine-learned potential)

Reactant: CNC.N=CCCO
Product: CN(C)C(N)CCO
Barrier: 166 ± 2 kJ/mol

Reactant: CNC.N=CCCO
Product: CCO.CN(C)C=N
Barrier: 309 ± 2 kJ/mol

* * *

Reactant: C=[O+]Cc1ccc(C)cc1
Product: CC1=CC2COCC2=C[CH+]1
Barrier: 64 ± 2 kJ/mol

Reactant: C=[O+]Cc1ccc(C)cc1
Product: C[C+]1C=CC2(C=C1)COC2
Barrier: 100 ± 2 kJ/mol

Reactant: C=[O+]Cc1ccc(C)cc1
Product: [CH2+]c1ccc(C)cc1.[CH]O
Barrier: 380 ± 2 kJ/mol

* * *

Reactant: CCO.N=CCOC(F)(F)F
Product: CCOC(N)COC(F)(F)F
Barrier: 166 ± 3 kJ/mol

Reactant: CCO.N=CCOC(F)(F)F
Product: CCOC=N.COC(F)(F)F
Barrier: 348 ± 3 kJ/mol

Reactant: CCO.N=CCOC(F)(F)F
Product: C[C@H](O)[C@H](N)COC(F)(F)F
Barrier: 358 ± 3 kJ/mol

Reactant: CCO.N=CCOC(F)(F)F
Product: NC(CCO)COC(F)(F)F
Barrier: 361 ± 3 kJ/mol

* * *

Reactant: C=C(F)N(C)O.O=c1ocns1
Product: C=C(F)[NH+](C)[O-].O=c1ocns1
Barrier: 132 ± 4 kJ/mol

Reactant: C=C(F)N(C)O.O=c1ocns1
Product: C=C(F)N(C)OC1(O)OC=NS1
Barrier: 182 ± 4 kJ/mol

Reactant: C=C(F)N(C)O.O=c1ocns1
Product: C=C(F)N(C)OC1NSC(=O)O1
Barrier: 185 ± 4 kJ/mol

Reactant: C=C(F)N(C)O.O=c1ocns1
Product: C/N=C(/F)COC1(O)OC=NS1
Barrier: 237 ± 4 kJ/mol

Reactant: C=C(F)N(C)O.O=c1ocns1
Product: CN(O)C1(F)COC=NSC1=O
Barrier: 269 ± 4 kJ/mol